Isomers, calculated energies in kJ/mol (gas phase, no zero-point energy; best shapes found; machine-learned potential)

| isomer | energy |
|---|---|
| C=C1OCC1(N)Br | 0 |
| N[C@]12CO[C@@]1(Br)C2 | 80 ± 2 |
| COC1(Br)CC1=N | 94 ± 2 |

| isomer | energy |
|---|---|
| O=CCC(=O)OC(F)(F)F | 0 |
| O=C(/C=C/O)OC(F)(F)F | 4 ± 3 |
| O=C/C=C(\O)OC(F)(F)F | 21 ± 3 |
| C=COC(=O)OC(F)(F)F | 24 ± 3 |

| isomer | energy |
|---|---|
| NC1OCCC2=C1N=[PH]=C2Br | 0 |
| NC1OCCC2=C3N=[PH]3C21Br | 244 ± 3 |
| N[C@H]1OCC[C@@H]2C#[N+][P-][C@]21Br | 272 ± 9 |
| N=CC1(Br)C(CCO)=C2N=[PH]21 | 284 ± 3 |

| isomer | energy |
|---|---|
| COC[C@]1(O)CC(=O)[C@@H]2O[C@@H]21 | 0 |
| COCC(=O)/C=C(\O)C1CO1 | 32 ± 2 |
| COCC(=O)CC(=O)C1CO1 | 46 ± 2 |
| COC/C(O)=C\C(=O)C1CO1 | 46 ± 2 |

| isomer | energy |
|---|---|
| CC1(C)OC(=S)C1O | 0 |
| C=C(C)O/C(S)=C/O | 65 ± 2 |
| CC(C)=[O+]/C([S-])=C/O | 153 ± 2 |
| CC(C)(C=O)O[C]S | 159 ± 2 |

| isomer | energy |
|---|---|
| C=C1OCC=C1C=S | 0 |
| O=C1C[C@H]2C[C@@]12C=S | 40 ± 9 |
| C1=C2[C@H]3CO[C@@]2(C3)S1 | 246 ± 9 |
| S=CC1=C2CC1CO2 | 362 ± 9 |